[R]C1CO1 with hydrogen bromide: computed barriers for 5 substituents R (electronic energies, gas phase; relative to separate molecules; closed-shell steps only; lowest routes found; ±0.5 kcal/mol)

R = bromo: Br.BrC1CO1 → BrCOCBr

| R | barrier (kcal/mol) | reaction energy (kcal/mol) |
|---|---|---|
| methyl | 51 | -24 |
| methoxymethyl | 55 | -23 |
| cyanomethyl | 55 | -24 |
| carboxy | 57 | -23 |
| bromo | 58 | -27 |